[4+2] cycloaddition: 12 computed examples (gas phase, no zero-point energy; relative to separate molecules; closed-shell steps only; ±0.8 kcal/mol)

(barrier, reaction energy; kcal/mol)
C=CC(=S)C=C.CC1=CSC1O>>C=CC1=CC[C@]2(C)[C@H](S1)S[C@@H]2O  5  -50
C=CC(=C)OC.CC(=O)C#N>>COC1=CCOC(C)(C#N)C1  21  -28
C=CC=C.CC#CC(C)=O>>CC(=O)C1=C(C)CC=CC1  22  -58
CC#CC(C)=S.OC=C1CCC1>>CC1=C=C(C)C2(CCC2)C(O)S1  23  -25
C=CC(=C)C.COCC=O>>COCC1CC(C)=CCO1  25  -27
C=CC(=C)C.CC(=O)[SiH3]>>CC1=CCC(C)([SiH3])OC1  25  -24
C=CCCC=O.c1c[nH]cn1>>O=CCC[C@H]1C[C@H]2C=N[C@@H]1N2  29  -7
C=CC=C.CC(=O)c1cccs1>>C=C[C@H]1C[C@H]2C=C[C@]1(C(C)=O)S2  29  1
C=C(C)C(C)=O.c1cc[nH]c1>>CC1=C(C)O[C@H]2NC=C[C@H]2C1  32  -2
CC=O.c1ccncc1>>C[C@H]1O[C@H]2C=C[C@@H]1N=C2  38  17
C=C/C=C\OC.CC(=O)OCC=O>>CO[C@H]1C=CCO[C@]1(C)OCC=O  48  -2
CC(=O)S(C)(=O)=O.c1c[nH]cn1>>CC1=S(C)(=O)OC2NC=NC2O1  79  56